Isomers by computed energy, kcal/mol (electronic energies, gas phase; best shapes found; ±2 kcal/mol)

| isomer | energy |
|---|---|
| C=C1C=N/C1=N\O | 0.0 |
| C=C1CN=C1N=O | 15.3 |
| C#CCN=C=NO | 19.7 |
| C=C=C(N=C)N=O | 23.5 |
| [O-][N+]#CC12CN1C2 | 27.0 |
| CC1=CN=C1N=O | 41.5 |